[1,6] hydrogen shift, calculated (gas phase, no zero-point energy; closed-shell steps only)

reaction energy in kcal/mol
- C=C(N=O)/C(C)=N/C → C=[N+]=C(C)C(=C)[N-]O: 32.5 ± 2.1
- CN1[C@H]2CC(=O)C(=S)[C@@H]1C2 → C=[N+]1[C@H]2CC(O)=C([S-])[C@@H]1C2: 26.0 ± 0.8
- CC1(C#N)C/C1=N\O → CC1(C#[NH+])C/C1=N\[O-]: 65.4 ± 0.6
- N#CC(Cl)=C1C(=O)CC1=O → [NH+]#C/C(Cl)=C1/C(=O)C=C1[O-]: 35.9 ± 0.8